Easiest reactions found, calculated (gas phase, electronic energies; reactants and products apart)

reaction, reaction energy, barrier (kJ/mol)
CC1=COC1F.O=C=C1CNN1>>C[C@@H]1[C@@H](F)O[C@H]1C(=O)C1=NNC1  -248 ± 4  63 ± 4
CC1=COC1F.O=C=C1CNN1>>C[C@@]1(C(=O)C2=NNC2)CO[C@H]1F  -251 ± 4  68 ± 4
C=C1OC1CO.CC(Cl)=C=O>>C=C(Cl)C(=O)C[C@@H]1O[C@@H]1CO  -163 ± 3  148 ± 3
C=C1OC1CO.CC(Cl)=C=O>>CC1(Cl)C/C(=C/CO)OC1=O  -337 ± 3  161 ± 9
C=C1OC1CO.CC(Cl)=C=O>>C=C1O[C@@H](CO)[C@@](C)(Cl)C1=O  -280 ± 3  205 ± 3
CC(F)(Cl)NOCO>>C=C(F)NOCO.Cl  95 ± 2  157 ± 2
CC(F)(Cl)NOCO>>C/C(Cl)=N\OCO.F  21 ± 2  214 ± 2
CC(F)(Cl)NOCO>>CC(F)(NCl)OCO  -47 ± 2  221 ± 2
C=CC(=N\C)/C(C)=C/[SiH3]>>C=NC(=C\C)/C(C)=C/[SiH3]  -6 ± 3  151 ± 3
C=CC(=N\C)/C(C)=C/[SiH3]>>C=NC1(/C(C)=C/[SiH3])CC1  46 ± 3  252 ± 9
C=CC(=N\C)/C(C)=C/[SiH3]>>C=C/C(NC)=C(\C)C=[SiH2]  86 ± 3  259 ± 3
C=CC(=N\C)/C(C)=C/[SiH3]>>C=C/C(N=C)=C(\C)C[SiH3]  -1 ± 3  301 ± 9